Calculated start, saddle point and product (gas phase, no zero-point energy; ±0.6 kcal/mol)

C=C(C)C(=S)COO → C=C(C)C1(S)COO1

16
reactant, positions in Å
C 0.779 -0.545 -1.365
C 0.685 0.387 -0.397
C 1.804 1.357 -0.157
C -0.480 0.436 0.498
S -0.446 1.248 1.913
C -1.766 -0.279 0.111
O -2.165 -1.238 1.066
O -1.156 -2.280 1.029
H 1.660 -0.590 -1.988
H 0.023 -1.295 -1.530
H 2.563 1.257 -0.929
H 1.436 2.381 -0.145
H 2.261 1.178 0.816
H -1.708 -0.741 -0.872
H -2.580 0.446 0.116
H -0.691 -2.093 1.854

16
transition state, 45.2 kcal/mol above the reactant
C 0.714 -0.753 -1.436
C 0.695 0.090 -0.397
C 1.810 1.052 -0.120
C -0.463 0.059 0.549
S -0.357 0.885 2.103
C -1.873 -0.133 -0.026
O -2.104 -1.381 0.654
O -0.715 -1.439 1.184
H 1.551 -0.771 -2.118
H -0.080 -1.467 -1.609
H 2.550 1.004 -0.915
H 1.436 2.072 -0.042
H 2.286 0.821 0.831
H -1.899 -0.284 -1.104
H -2.578 0.627 0.295
H -0.752 -0.755 2.171

16
product, 7.6 kcal/mol relative to the reactant
C 1.305 -1.182 -1.027
C 0.782 -0.151 -0.366
C 1.258 1.263 -0.522
C -0.374 -0.357 0.565
S 0.084 0.208 2.225
C -1.749 0.080 0.073
O -2.256 -1.236 0.366
O -0.861 -1.719 0.588
H 2.128 -1.031 -1.711
H 0.923 -2.183 -0.896
H 1.998 1.326 -1.315
H 0.427 1.927 -0.769
H 1.700 1.640 0.401
H -1.775 0.286 -0.997
H -2.267 0.848 0.642
H -1.105 -0.092 2.762

Changing bonds at start, saddle and product (Å; atoms numbered as listed): O8–H16 0.97, 1.20, 2.73; C4–O8 2.85, 1.65, 1.45; S5–H16 3.35, 1.69, 1.34